Isomers by computed energy, kcal/mol (gas phase, no zero-point energy; best shapes found; from a machine-learned potential)

CC(C)(F)CNC#N < CC(C)(F)CN=C=N < CC1(C)CN1C(=N)F < CC(C)(F)C1N=C1N
0.0, 3.9 ± 0.6, 15.0 ± 0.6, 22.3 ± 0.6

C=C1NC(C)(C)C1(C)Cl < C#CC(C)(Cl)C(C)(C)N < CC1(C)NC[C-]2[Cl+]C21C
0.0, 13.0 ± 0.6, 51.8 ± 0.6

C[C@]12CC[C@](F)(C1)C2 < C[C@@H]1C[C@@H]2C[C@]2(F)C1 < C=C(C)C/C(F)=C\C < C=C(C)CC1(F)CC1
0.0, 5.2 ± 0.6, 8.8 ± 0.6, 17.9 ± 0.6

NC1(Br)CC=C1C=S < N=C(Br)CC=C=CS < NC1(Br)CC=C=CS1
0.0, 6.9 ± 0.6, 18.9 ± 0.6

CC(O)(O)C1BO1 < CC(O)(O)[BH2-]C#[O+] < BC(=O)C(C)(O)O
0.0, 1.0 ± 0.5, 19.5 ± 0.5

NC1=NSC(O)/C1=C(/O)N=O < N=C(N)/C(C(=O)N=O)=C(/O)S < NC1=C(C(=O)N=O)C(O)SN1 < N=C1NSC(O)/C1=C(/O)N=O
0.0, 1.3 ± 2.1, 2.1 ± 2.1, 9.4 ± 2.1

C[C@@]12CCC=C[C@@H]1[C@H]2ON < C=C/C=C/C(ON)C(=C)C < C=C/C=C/C1ONC1(C)C < C=CC/C=C(/ON)C(=C)C < C[C@@H]1CCC=C=C[C@H]1ON
0.0, 11.0 ± 0.7, 11.2 ± 0.7, 13.0 ± 0.7, 21.0 ± 0.7

NC1=NC(F)=CC1[SiH3] < Nc1[nH]c(F)cc1[SiH3] < NC1N=C(F)C=C1[SiH3] < NC1([SiH3])C=NC(F)=C1 < FC1=N[C@@H]2N[C@]2([SiH3])C1 < Nn1cc([SiH3])cc1F
0.0, 0.3 ± 0.6, 6.5 ± 0.6, 18.3 ± 0.6, 24.0 ± 0.6, 24.6 ± 0.6

CC1(C=N)OCCS1 < C[C@]1(S)OC=C[C@@H]1N < C=C1OC[C@@H](S)[C@@H]1N < C[C@@]12OC[C@@H](S1)[C@@H]2N < C=C1S[C@H](CO)[C@@H]1N < CC1(CN)OC[C]S1
0.0, 2.3 ± 0.6, 3.9 ± 0.6, 6.1 ± 0.6, 9.5 ± 0.6, 41.8 ± 0.6

CC1SCOCC1=O < C=C1SCOCC1O < C=C(O)C(=C)SCO < O[C@@]12C[C@@H]1COCS2 < C=C(C=O)SCOC < C=CSCOCC=O < C#CC(O)COCS
0.0, 10.3 ± 0.6, 15.5 ± 0.6, 21.4 ± 0.6, 22.5 ± 0.6, 25.2 ± 0.6, 45.4 ± 0.6